Easiest reactions found, calculated (gas phase, electronic energies; reactants and products apart; from a machine-learned potential, ±3 kJ/mol)

Start: C[C@](Cl)(CS)[C@H](N)Br
→ Br.CC(Cl)(C=N)CS: Ea = 129 kJ/mol   reaction energy +76 kJ/mol  (loss of hydrogen bromide)
→ C=C(CS)C(N)Br.Cl: Ea = 240 kJ/mol   reaction energy +90 kJ/mol  (loss of hydrogen chloride)
→ C/C(CS)=C(/N)Br.Cl: Ea = 246 kJ/mol   reaction energy +79 kJ/mol  (loss of hydrogen chloride)
→ C/C(=C/S)C(N)Br.Cl: Ea = 248 kJ/mol   reaction energy +67 kJ/mol  (loss of hydrogen chloride)
→ C[C@@H](C=S)[C@H](N)Br.Cl: Ea = 268 kJ/mol   reaction energy +74 kJ/mol  (loss of hydrogen chloride)
→ C[C@@](Cl)(Br)[C@@H](N)CS: Ea = 281 kJ/mol   reaction energy +19 kJ/mol
→ C=S.C[C@@H](Cl)[C@H](N)Br: Ea = 355 kJ/mol   reaction energy +113 kJ/mol

---

Start: C=P.CC(=O)N=[N+]=[N-]
→ CC(=O)N1N=NCP1: Ea = 35 kJ/mol   reaction energy -157 kJ/mol  ([3+2] cycloaddition)
→ CC(=O)N1CPN=N1: Ea = 50 kJ/mol   reaction energy -141 kJ/mol  ([3+2] cycloaddition)

---

Start: COC(C)(C)C(N=N)=C(C)C
→ C=C(C)/C(=N\N)C(C)(C)OC: Ea = 104 kJ/mol   reaction energy -43 kJ/mol  ([1,5] hydrogen shift)
→ C=C(C)[C-]([NH+]=N)C(C)(C)OC: Ea = 167 kJ/mol   reaction energy +51 kJ/mol  ([1,4] hydrogen shift)
→ C=O.CC(C)=C(N=N)C(C)C: Ea = 204 kJ/mol   reaction energy +33 kJ/mol  (loss of formaldehyde)
→ COC(C)(C)C1=NNCC1C: Ea = 254 kJ/mol   reaction energy -106 kJ/mol

---

Start: NCC(=C=O)N1CCC1
→ C=N.OC#CN1CCC1: Ea = 222 kJ/mol   reaction energy +222 kJ/mol
→ C=N.O=C=CN1CCC1: Ea = 286 kJ/mol   reaction energy +105 kJ/mol

---

Start: C=[O+][O-].[N-]=[N+]=NC(=O)CB(O)O
→ [N-]=[N+]=NC1(CB(O)O)OCOO1: Ea = -6 kJ/mol   reaction energy -165 kJ/mol  ([3+2] cycloaddition)
→ N#[N+]/N=C(/C[B-](=O)O)OCOO: Ea = 6 kJ/mol   reaction energy 0 kJ/mol  (addition)

---

Start: [N-]=[N+]=NC(=O)CCCO
→ OCCCc1nnno1: Ea = 80 kJ/mol   reaction energy +59 kJ/mol  (ring closure (ring of 5))
→ N#N.O=C=NCCCO: Ea = 116 kJ/mol   reaction energy -219 kJ/mol  (loss of nitrogen)
→ O=C=CCCO.[N-]=[N+]=N: Ea = 245 kJ/mol   reaction energy +146 kJ/mol